CC(=O)Oc1ccccc1 with 7 partners: lowest calculated barriers found (gas phase, electronic energies; reactants and products apart; ±0.6 kcal/mol)

barrier and reaction energy in kcal/mol
formonitrile oxide → CC(=O)OC1=CC=C[C@H]2ON=C[C@@H]12   21.0   -12.5
ozone → CC(=O)OC1=C[C@H]2OOO[C@H]2C=C1   13.0   -21.9
hydrogen fluoride → CC(O)(F)Oc1ccccc1   31.5   -1.3
vinyl alcohol → C=COC(C)(O)Oc1ccccc1   38.0   +0.1
ethanol → CCOC(C)(O)Oc1ccccc1   39.0   -2.4
phosphaethene → CC(=O)O[C@@]12C=C[C@@H](C=C1)PC2   18.1   -8.6
methanol → COC(C)=O.Oc1ccccc1   33.9   -7.2